Calculated relative energies of isomers, kcal/mol (gas phase, electronic energies; best shapes found)

isomer,energy
N#CC(=N)CBr,0.0
N#CC1(Br)CN1,19.8 ± 0.4
C=[NH+][C-](Br)C#N,33.2 ± 0.4
BrC1=NC12CN2,63.8 ± 0.4
BrN=C=C1CN1,71.0 ± 0.4

isomer,energy
C/C=C1\CC(=O)C(C)O1,0.0
C=C[C@@]1(C)O[C@H](C)C1=O,19.8 ± 0.4
C=C[C@]1(O)C[C@@]1(O)C=C,35.6 ± 0.4
C=C=C1O[C@H](C)[C@@]1(C)O,44.2 ± 0.4
C=C[C@]12C[C@@]1(O)[C@@H](C)O2,45.9 ± 0.4

isomer,energy
C[C@@]12CNO[C@]1(F)[C@H](O)S2,0.0
C=C1CNO[C@]1(F)[C@H](O)S,12.1 ± 0.7
C[C@@]12CNO[C@]1(F)[C@@H](S)O2,15.8 ± 0.7

isomer,energy
CC/C(C)=C(\C=O)CC,0.0
C=C/C(=C\O)C(C)CC,11.7 ± 0.4
C/C=C1/[C@H](O)[C@@]1(C)CC,31.0 ± 0.4

isomer,energy
CC1=CC(=O)C1O[SiH2]O,0.0
C[C@]12CC(=O)[C@H]1O[SiH2]O2,1.1 ± 0.6
C=C1CC(=O)C1O[SiH2]O,8.2 ± 0.6
C[C@]12C=C(O)[C@H]1O[SiH2]O2,10.1 ± 0.6

isomer,energy
N=COC(=O)COc1ccccc1,0.0
C=NOC(=O)COc1ccccc1,34.7 ± 0.9
C=NO/C(O)=C\Oc1ccccc1,56.9 ± 0.9
C=NO[C@]12COC3=C[C@H](C=C[C@H]31)O2,104.0 ± 0.9

isomer,energy
CC1=NN2SC(Cl)=COC2O1,0.0
C=C1N=NC(OCC(=S)Cl)O1,14.6 ± 0.8
CC(=O)/N=N\C1OC=C(Cl)S1,17.4 ± 0.8

isomer,energy
CN1SC(=N)[C@H]2S[C@@]2(Cl)S1,0.0
[C-]#[N+]CSN(C)SC(=S)Cl,18.0 ± 0.7
C[N+]([S-])(CC#N)SC(=S)Cl,20.6 ± 0.7
CN(SC(=S)Cl)SC1=NC1,30.2 ± 0.7

isomer,energy
CS(=O)CC(=O)O/N=C\c1cccs1,0.0
C[S+](O)/C=C(\[O-])O/N=C\c1cccs1,13.3 ± 1.0
C[S+](O)/C=C(/[O-])O/N=C\c1cccs1,18.2 ± 1.0

isomer,energy
C=NOC(=O)CC(N)=O,0.0
C=NO/C(O)=C/C(N)=O,9.9 ± 0.6
C=NOC(=O)/C=C(\N)O,11.1 ± 0.6
C=NOC(=O)CC(=N)O,13.2 ± 0.6
C=NOC1(O)CC(=O)N1,22.2 ± 0.6